Lowest calculated barriers found (electronic energies, gas phase; reactants and products apart; closed-shell steps only; machine-learned potential)

Start: CN.OC1C=CCC1

| product | reaction energy (kJ/mol) | barrier (kJ/mol) | kind |
|---|---|---|---|
| CN[C@H]1CC[C@H](O)C1 | -74 ± 2 | 196 ± 2 | addition |
| CN[C@H]1CCC[C@H]1O | -83 ± 2 | 210 ± 2 | addition |
| NC[C@H]1CCC[C@@H]1O | -111 ± 2 | 245 ± 9 | addition |

* * *

Start: O[C]CC1CO1

| product | reaction energy (kJ/mol) | barrier (kJ/mol) | kind |
|---|---|---|---|
| C=CCO.[C-]#[O+] | -260 ± 1 | 66 ± 1 | loss of carbon monoxide |
| O[C]/C=C/CO | -55 ± 1 | 241 ± 1 |  |

* * *

Start: C#N.C[Si](C)(C)C1C=CCC1

| product | reaction energy (kJ/mol) | barrier (kJ/mol) | kind |
|---|---|---|---|
| C[Si](C)(C)C1=CC(C=N)CC1 | -51 ± 3 | 144 ± 3 | addition |
| C[Si](C)(C)[C@H]1CC=C[C@@H]1C=N | -41 ± 3 | 160 ± 3 | addition |
| C=NC1C=C([Si](C)(C)C)CC1 | -22 ± 3 | 168 ± 3 | addition |
| C=N[C@H]1C=CC[C@H]1[Si](C)(C)C | -6 ± 3 | 199 ± 3 | addition |
| C[Si](C)(C)[C@H]1CC[C@H](C#N)C1 | -120 ± 3 | 261 ± 3 | addition |
| C[Si](C)(C)C1(C=N)C=CCC1 | -47 ± 3 | 355 ± 4 | addition |
| [CH]N[C@H]1CC=C[C@H]1[Si](C)(C)C | +137 ± 3 | 396 ± 9 | addition |

* * *

Start: O=NC1SC=C1Br

| product | reaction energy (kJ/mol) | barrier (kJ/mol) | kind |
|---|---|---|---|
| [O-][n+]1cc(Br)cs1 | -118 ± 2 | 96 ± 9 | [1,2] shift of a group |
| BrC1=CSON=C1 | -71 ± 2 | 109 ± 2 | [1,3] shift of a group |
| O=N/C=C(\Br)C=S | -14 ± 9 | 122 ± 9 | ring opening |
| O=N/C=C(/Br)C=S | -20 ± 9 | 127 ± 9 | ring opening |
| Br[C@]12C=[S+][C@H]1[N-]O2 | +141 ± 9 | 162 ± 9 | ring closure (ring of 4) |
| O/N=C1/SC=C1Br | -59 ± 2 | 251 ± 2 | [1,3] hydrogen shift |

* * *

Start: C=C1COC12CP2

| product | reaction energy (kJ/mol) | barrier (kJ/mol) | kind |
|---|---|---|---|
| C1OC2=C1CPC2 | -38 ± 2 | 162 ± 9 | [1,3] shift of a group |
| C=C(CO)C1=PC1 | -37 ± 2 | 224 ± 2 |  |
| C=C1COPC1=C | -157 ± 2 | 235 ± 9 |  |
| C[C@]12CO[C@]13CP23 | +39 ± 2 | 250 ± 9 |  |
| CC1=C(C=P)OC1 | -20 ± 2 | 299 ± 9 |  |
| C=C(CO)C1=[PH]=C1 | 0 ± 2 | 300 ± 2 |  |

* * *

Start: C=P(C)(C)C.NC1C=CCC1

| product | reaction energy (kJ/mol) | barrier (kJ/mol) | kind |
|---|---|---|---|
| C=P(C)(C)C[C@H]1CCC[C@H]1N | -88 ± 3 | 136 ± 3 | addition |
| CP1(C)(C)CC2C(N)CCC21 | -35 ± 3 | 158 ± 3 | [2+2] cycloaddition |

* * *

Start: C1=CCCC1.O=CO

| product | reaction energy (kJ/mol) | barrier (kJ/mol) | kind |
|---|---|---|---|
| O=COC1CCCC1 | -66 ± 1 | 133 ± 1 | addition |
| OC(O)C1C=CCC1 | -17 ± 1 | 173 ± 1 | addition |
| O=C[C@H]1CCC[C@H]1O | -13 ± 1 | 222 ± 1 |  |
| OCOC1C=CCC1 | +39 ± 1 | 225 ± 1 | addition |

* * *

Start: C=COSO.C[SiH2]N(C)C

| product | reaction energy (kJ/mol) | barrier (kJ/mol) | kind |
|---|---|---|---|
| CN(C)[SiH](C)CCOSO | -138 ± 3 | 264 ± 3 | addition |
| C[C@H](OSO)[Si@H](C)N(C)C | -143 ± 3 | 287 ± 3 | addition |
| C=CO.CN(C)[SiH2]CSO | -35 ± 3 | 296 ± 3 |  |